Hydrogen shift: 10 computed examples (gas phase, electronic energies; closed-shell steps only; machine-learned potential)

(reaction energy, barrier; eV)
CC[C@H]1BCCN[C@H]1NC | CCC1=[BH-]CC[NH2+]C1NC | 1.04 ± 0.03 | 1.90 ± 0.03
COC1=CCN=CS1 | COC1=C[CH-]N=C[SH+]1 | 2.11 ± 0.03 | 2.25 ± 0.02
ClC1C=NC=CO1 | Cl[C-]1C=NCC=[O+]1 | 1.65 ± 0.02 | 2.29 ± 0.02
CC(=S)C1=CCOCO1 | C/C([S-])=C1\CCOC=[O+]1 | 1.38 ± 0.03 | 2.34 ± 0.03
F/C=C1/NCCCP1 | F/C=C1/[NH2+]CCC[P-]1 | 1.81 ± 0.03 | 2.40 ± 0.03
C/C=C1\C=CCCN1C | C/C=C1\[CH-]C=CC[NH+]1C | 1.85 ± 0.03 | 2.68 ± 0.03
CCOC(=S)C1=C(Br)SCS1 | CCO/C([S-])=C1/SC=[S+]C1Br | 0.56 ± 0.03 | 2.88 ± 0.03
CC1CNCC([SiH2][SiH3])=N1 | CC1=N[C-]([SiH2][SiH3])C[NH2+]C1 | 2.03 ± 0.03 | 2.97 ± 0.03
C[C@H]1CC[C@@H](F)CN1 | C[C@H]1[CH-]C[C@@H](F)C[NH2+]1 | 3.12 ± 0.02 | 3.29 ± 0.02
CN1NCCC(Cl)C1=S | C[N+]1=NCC[C@H](Cl)[C@@H]1[S-] | 1.40 ± 0.03 | 3.41 ± 0.09